Loss of formic acid, calculated (gas phase, electronic energies; products apart; closed-shell steps only; machine-learned potential, ±0.6 kcal/mol)

reaction energy in kcal/mol
- C[BH2-][NH+](C(C)=O)C(=O)O → CBNC(C)=O.O=CO: -28.6
- NC(F)(F)CNC(O)O → NCC(N)(F)F.O=CO: 1.3
- CC(N)(C=O)OCO → C/C(N)=C/O.O=CO: -1.8
- CNCC(C)OC=O → C=CCNC.O=CO: 19.1
- CNCC(C)OC=O → C/C=C\NC.O=CO: 13.3
- C=CC(C)(C)COCO → C=CC(C)(C)C.O=CO: -11.6